Lowest calculated barriers found (gas phase, electronic energies; relative to separate molecules; products apart, ions in contact; closed-shell steps only)

From CC/N=C\NP.SN1CC=CC1

| product | barrier (kcal/mol) | reaction energy (kcal/mol) | kind |
|---|---|---|---|
| CCN(/C=N\P)C1CCN(S)C1 | 45.5 ± 0.8 | -21.2 ± 0.8 | addition |

* * *

From CC(C)C(C=[OH+])C(C)(C)C

| product | barrier (kcal/mol) | reaction energy (kcal/mol) | kind |
|---|---|---|---|
| C.C[C+](C)C([C]O)C(C)C | 81.8 ± 0.4 | +68.5 ± 0.4 | loss of methane |

* * *

From CC(=O)NS

| product | barrier (kcal/mol) | reaction energy (kcal/mol) | kind |
|---|---|---|---|
| C/C(O)=N\S | 41.9 ± 0.4 | +8.5 ± 0.3 | [1,3] hydrogen shift |
| CC(=N)OS | 48.2 ± 0.5 | +20.3 ± 0.4 | [1,3] shift of a group |
| C=C(O)NS | 68.9 ± 0.4 | +23.2 ± 0.4 | [1,3] hydrogen shift |
| C=C=O.NS | 75.6 ± 0.4 | +38.1 ± 0.3 | loss of ketene |
| C.O=C=NS | 83.3 ± 0.3 | +18.0 ± 0.3 | loss of methane |